Easiest reactions found, calculated (gas phase, electronic energies; relative to separate molecules; products apart, ions in contact; closed-shell steps only)

**CCC(C)C#C/N=N/C**
1. C=C.CC=C=C/N=N/C; Ea = 54.7 ± 0.7 kcal/mol; energy change 19.5 ± 0.7 kcal/mol
2. C=NNC#CC(C)CC; Ea = 66.1 ± 0.6 kcal/mol; energy change -3.1 ± 0.6 kcal/mol
3. C[N-][N+]#CC1[C@@H](C)[C@@H]1C; Ea = 67.1 ± 0.6 kcal/mol; energy change 5.2 ± 0.6 kcal/mol
4. CCC1CC1=C=NNC; Ea = 70.1 ± 0.6 kcal/mol; energy change 9.1 ± 0.6 kcal/mol
**C=CC(C)(N)OCN=O**
1. C/C=C(/C)N.O=CN=O; Ea = 36.0 ± 0.9 kcal/mol; energy change 9.5 ± 0.7 kcal/mol
2. CC1(N)CCON=CO1; Ea = 39.8 ± 0.6 kcal/mol; energy change -28.1 ± 0.6 kcal/mol
3. C=CC(=C)N.O=NCO; Ea = 49.7 ± 0.6 kcal/mol; energy change 12.8 ± 0.6 kcal/mol
4. C[C@@H]1N[C@@]1(C)OCN=O; Ea = 83.8 ± 0.6 kcal/mol; energy change 11.7 ± 0.6 kcal/mol
5. C.C=CC(=N)OCN=O; Ea = 100.1 ± 0.7 kcal/mol; energy change 8.6 ± 0.6 kcal/mol
**COC1(S)CO1.FC1(Br)C=NO1**
1. CO[C@@]1(S[C@@H]2NO[C@@]2(F)Br)CO1; Ea = 42.5 ± 0.8 kcal/mol; energy change -20.8 ± 0.8 kcal/mol
**CC(=O)N([N+]#N)C(C)(C)C**
1. CC(=O)[N+](C)=C(C)C.N#N; Ea = 21.5 ± 0.7 kcal/mol; energy change -71.4 ± 0.7 kcal/mol
2. CC(=O)C(C)(C)C.[N][N+]#N; Ea = 79.2 ± 2.1 kcal/mol; energy change 71.7 ± 2.1 kcal/mol
**C[C@@H]1O[C@H](N=O)[C@H]1N**
1. CC(C=N)O/C=N/O; Ea = 36.7 ± 0.6 kcal/mol; energy change -20.7 ± 0.6 kcal/mol
2. C[C@@H]1O[C@H](NO)C1=N; Ea = 44.2 ± 0.6 kcal/mol; energy change -9.2 ± 0.6 kcal/mol
3. C[C@@H]1O/C(=N/O)[C@H]1N; Ea = 58.9 ± 0.6 kcal/mol; energy change -19.1 ± 0.6 kcal/mol
4. C=C[C@H](N)[C@H](O)N=O; Ea = 62.6 ± 0.6 kcal/mol; energy change -7.0 ± 0.6 kcal/mol
**N#C/C(N)=C1\CO1**
1. C=C([O-])C(=[NH2+])C#N; Ea = 23.0 ± 2.1 kcal/mol; energy change -10.9 ± 0.5 kcal/mol
2. NC1=C=NCC1=O; Ea = 37.8 ± 0.6 kcal/mol; energy change 17.9 ± 2.1 kcal/mol
3. N#CC(=N)[C-]1C[OH+]1; Ea = 48.1 ± 0.5 kcal/mol; energy change 47.1 ± 0.5 kcal/mol